Computed reactions and their energies (electronic energies, gas phase; products apart; closed-shell steps only)

{
 "reactant": "CC(C)(C)C1(C)C=CC1",
 "reactions_kj_mol": [
  {
   "product": "C=C/C=C(\\C)C(C)(C)C",
   "reaction_energy": -48,
   "error": 2,
   "type": "ring opening"
  },
  {
   "product": "C=C/C=C(/C)C(C)(C)C",
   "reaction_energy": -33,
   "error": 2,
   "type": "ring opening"
  },
  {
   "product": "C=C(C)C.CC1=CCC1",
   "reaction_energy": 84,
   "error": 2
  },
  {
   "product": "C=CCC(=C)C(C)(C)C",
   "reaction_energy": -27,
   "error": 2
  },
  {
   "product": "CC(C)C.CC1=CC=C1",
   "reaction_energy": 234,
   "error": 2
  },
  {
   "product": "C.CC(C)(C)C1=CC=C1",
   "reaction_energy": 216,
   "error": 2,
   "type": "loss of methane"
  }
 ]
}

---

{
 "reactant": "C=CC(S/C=C\\CF)C(N)=O",
 "reactions_kj_mol": [
  {
   "product": "NC(=O)/C=C/CC(C=S)CF",
   "reaction_energy": -23,
   "error": 3,
   "type": "[3,3] sigmatropic shift"
  },
  {
   "product": "NC(=O)/C=C\\CC(C=S)CF",
   "reaction_energy": -21,
   "error": 3,
   "type": "[3,3] sigmatropic shift"
  },
  {
   "product": "C=C/C=C(/N)OC(C=S)CF",
   "reaction_energy": 111,
   "error": 3,
   "type": "[3,3] sigmatropic shift"
  },
  {
   "product": "C=CC(S/C=C\\CF)C(=N)O",
   "reaction_energy": 49,
   "error": 3,
   "type": "[1,3] hydrogen shift"
  },
  {
   "product": "NC(=O)C1=CCC(CF)CS1",
   "reaction_energy": -116,
   "error": 3
  },
  {
   "product": "C=C[C@@H]1S[C@@H](CCF)NC1=O",
   "reaction_energy": -61,
   "error": 3
  },
  {
   "product": "C=C=CSC(C=C)C(N)=O.F",
   "reaction_energy": 98,
   "error": 3,
   "type": "loss of hydrogen fluoride"
  }
 ]
}

---

{
 "reactant": "COC(C)(F)C1(F)CCC1",
 "reactions_kj_mol": [
  {
   "product": "COC(C)(F)C1=CCC1.F",
   "reaction_energy": 86,
   "error": 3,
   "type": "loss of hydrogen fluoride"
  },
  {
   "product": "C=C(F)C1(F)CCC1.CO",
   "reaction_energy": 116,
   "error": 3,
   "type": "loss of methanol"
  }
 ]
}

---

{
 "reactant": "CC(C)C(=N)C(N)[SiH2]NCF",
 "reactions_kj_mol": [
  {
   "product": "C=N[SiH2]C(N)C(=N)C(C)C.F",
   "reaction_energy": 92,
   "error": 3,
   "type": "loss of hydrogen fluoride"
  },
  {
   "product": "CCC.N#CC(N)[SiH2]NCF",
   "reaction_energy": 47,
   "error": 3
  }
 ]
}

---

{
 "reactant": "N[C@@H]1O[C@@H](CC=O)C(S)=C1Cl",
 "reactions_kj_mol": [
  {
   "product": "N[C@@H]1O[C@H]2C[C@H](O)[C@]1(Cl)C2=S",
   "reaction_energy": 0,
   "error": 3
  },
  {
   "product": "N=C/C(Cl)=C(/S)C(O)CC=O",
   "reaction_energy": 43,
   "error": 3
  },
  {
   "product": "N[C@@H]1O[C@H]2CCO[C@]1(Cl)C2=S",
   "reaction_energy": 31,
   "error": 3
  },
  {
   "product": "N.O=CCc1occ(Cl)c1S",
   "reaction_energy": 25,
   "error": 3,
   "type": "loss of ammonia"
  },
  {
   "product": "NC(O)/C(Cl)=C(S)\\C=C\\C=O",
   "reaction_energy": 33,
   "error": 3
  },
  {
   "product": "N[C@@H]1O[C@H]2C=CO[C@@]2(S)[C@@H]1Cl",
   "reaction_energy": -6,
   "error": 3
  },
  {
   "product": "NC(=O)C(Cl)/C(S)=C\\CC=O",
   "reaction_energy": -60,
   "error": 3
  }
 ]
}

---

{
 "reactant": "CC(O)(F)CC1CCCC1",
 "reactions_kj_mol": [
  {
   "product": "CC(=O)CC1CCCC1.F",
   "reaction_energy": 37,
   "error": 3,
   "type": "loss of hydrogen fluoride"
  },
  {
   "product": "C.O=C(F)CC1CCCC1",
   "reaction_energy": 11,
   "error": 3,
   "type": "loss of methane"
  }
 ]
}

---

{
 "reactant": "C=CC(S/C=C/S(C)=O)C1CC1",
 "reactions_kj_mol": [
  {
   "product": "C/C=C/C1CC1.CS(=O)C=C=S",
   "reaction_energy": 93,
   "error": 4
  },
  {
   "product": "C=CC(S/C=C/[S+]([CH2-])O)C1CC1",
   "reaction_energy": 123,
   "error": 4,
   "type": "[1,3] hydrogen shift"
  },
  {
   "product": "C=C=CC1CC1.CS(=O)CC=S",
   "reaction_energy": 143,
   "error": 4
  },
  {
   "product": "C=CC(SCC=S(=C)=O)C1CC1",
   "reaction_energy": 205,
   "error": 4,
   "type": "[1,4] hydrogen shift"
  },
  {
   "product": "C=CC(S/C=C/S(C)=O)C(=C)C",
   "reaction_energy": -33,
   "error": 4
  }
 ]
}

---

{
 "reactant": "CC1NN=CSN1",
 "reactions_kj_mol": [
  {
   "product": "CC=N.N=NC=S",
   "reaction_energy": 151,
   "error": 2,
   "type": "retro-[4+2] cycloaddition"
  },
  {
   "product": "C/C=N\\N=C/SN",
   "reaction_energy": 34,
   "error": 2
  },
  {
   "product": "C/C=N/N=C\\SN",
   "reaction_energy": 28,
   "error": 2
  },
  {
   "product": "C/C=N/S/C=N\\N",
   "reaction_energy": 45,
   "error": 2
  },
  {
   "product": "CC1NN[C]SN1",
   "reaction_energy": 115,
   "error": 2,
   "type": "[1,2] hydrogen shift"
  },
  {
   "product": "CC(=N)NNC=S",
   "reaction_energy": -49,
   "error": 2
  },
  {
   "product": "CC(=N)[NH2+]/N=C\\[S-]",
   "reaction_energy": 24,
   "error": 2
  }
 ]
}